Calculated barriers (gas phase, no zero-point energy; ±0.7 kcal/mol)

Reactions of CC(C)CSCO
  C=O.CC(C)CS   activation energy 53 kcal/mol  (loss of formaldehyde)
  C=S.CC(C)CO   activation energy 76 kcal/mol
  CC(C)CSC=O.[H][H]   activation energy 97 kcal/mol  (loss of hydrogen)
  CCCSCOC   activation energy 111 kcal/mol

Reactions of CC1=CC(C)(C)OC1(C)N
  CC(=N)/C(C)=C\C(C)(C)O   activation energy 54 kcal/mol
  C=C(N)/C(C)=C\C(C)(C)O   activation energy 58 kcal/mol
  C=C(C)/C=C(/C)C(C)(N)O   activation energy 68 kcal/mol
  C=C1OC(C)(C)C=C1C.N   activation energy 73 kcal/mol  (loss of ammonia)
  CC(C)=CC(C)(C)C(N)=O   activation energy 77 kcal/mol
  CC1(C)C[C@]2(C)N[C@]2(C)O1   activation energy 77 kcal/mol